Calculated relative energies of isomers, kJ/mol (gas phase, electronic energies; best shapes found)

O=C1CCC1COC(F)=S < O=C=CCCCOC(F)=S < O=CC1(COC(F)=S)CC1 < O=C[C@H]1C[C@H]1COC(F)=S < OC1=C(COC(F)=S)CC1 < F[C@H]1OC[C@@H]2CC=C2OS1
0, 9 ± 3, 22 ± 3, 30 ± 3, 56 ± 3, 141 ± 3

---

CP=C=N < CC1=NP1 < NC1=PC1 < N=C=CP < N=C1CP1 < C=C1NP1 < P=C1CN1
0, 13 ± 1, 25 ± 1, 37 ± 1, 49 ± 1, 64 ± 1, 109 ± 1

---

C/C=C/C=C(/Br)SC < CS[C@]1(Br)C=C[C@@H]1C < CS[C@]1(Br)C[C@@H]2C[C@@H]21
0, 46 ± 2, 65 ± 2

---

C=C(CC)OC(C)C(=O)NC < C=C(CC)OC(C)/C(O)=N/C < C=C(CC)O/C(C)=C(/O)NC
0, 78 ± 3, 117 ± 3

---

CCC(Cl)O[SiH3] < C[C@H]([SiH3])[C@H](O)Cl < C[C@@H](Cl)[C@@H](O)[SiH3]
0, 98 ± 2, 115 ± 2

---

C=C1OCCP1C < C=CP(C)C(C)=O < C=CP(C)CC=O < C#CP(C)CCO < CC1=[O+][CH-]CP1C
0, 2 ± 2, 13 ± 2, 103 ± 2, 177 ± 2